Calculated reactions, lowest barriers found (gas phase, electronic energies; relative to separate molecules; machine-learned potential, ±0.6 kcal/mol)

From Br[C]C1=CC1.NCC(=S)CCl

| product | barrier (kcal/mol) | reaction energy (kcal/mol) | kind |
|---|---|---|---|
| NC[C@]1(CCl)SC(Br)=C2C[C@@H]21 | 0 | -89 | [3+2] cycloaddition |


From CC#CC(=S)C(Br)O[SiH3]

| product | barrier (kcal/mol) | reaction energy (kcal/mol) | kind |
|---|---|---|---|
| CC#C[C-]1[SH+][SiH2]OC1Br | 35 | +17 |  |
| CC=C=C1S[SiH2]OC1Br | 43 | -38 |  |
| C/C=C1/[SiH2]OC(Br)C1=S | 43 | -36 |  |
| CC1=C=C(S)C(Br)O[SiH2]1 | 44 | -8 |  |
| C=C=C=C(S)C(Br)O[SiH3] | 57 | +13 | [1,5] hydrogen shift |
| CC#C/C(S)=C(/Br)O[SiH3] | 61 | +2 | [1,3] hydrogen shift |


From CC1=CNN1O.CON1C(=O)C1=O

| product | barrier (kcal/mol) | reaction energy (kcal/mol) | kind |
|---|---|---|---|
| CON1C(=O)C1(O)ON1NC=C1C | 38 | -7 | addition |